Reactions found by calculation (electronic energies, gas phase; products apart; from a machine-learned potential, ±0.6 kcal/mol)

reactant: CC(/C(Cl)=[C:2](\F)NN)=[O:1]
product: CC1=C(Cl)[C:2](F)(NN)[O:1]1
bonds: formed O1–C2
reaction energy: +18 kcal/mol
barrier: 29 kcal/mol

reactant: CC(/C(Cl)=[C:2](\F)N[NH2:3])=[O:1]
product: C/C(=C(\Cl)[C:2]1(F)N[NH:3]1)[OH:1]
bonds: broken N3–H4; formed O1–H4, C2–N3
reaction energy: +11 kcal/mol
barrier: 59 kcal/mol

reactant: CC(=O)/C(Cl)=[C:1](\[F:2])[NH:3]N
product: CC(=O)C(Cl)=[C:1]=[N:3]N.[FH:2]
bonds: broken C1–F2, N3–H4; formed F2–H4
reaction energy: +18 kcal/mol
barrier: 59 kcal/mol

reactant: NN/C(F)=C(\Cl)C([CH3:1])=[O:2]
product: NN/C(F)=C(\Cl)C(=[CH2:1])[OH:2]
bonds: broken C1–H3; formed O2–H3
reaction energy: +14 kcal/mol
barrier: 66 kcal/mol

reactant: NN/C(F)=[C:3](\Cl)[C:2](=O)[CH3:1]
product: NN/C(F)=[CH:3]\Cl.O=[C:2]=[CH2:1]
bonds: broken C1–H4, C2–C3; formed C3–H4
reaction energy: +31 kcal/mol
barrier: 82 kcal/mol

---

reactant: CC(C)[C:1](C(C)C)([OH:2])[Br:3]
product: CC(C)[C:1](C(C)C)=[O:2].[BrH:3]
bonds: broken C1–Br3, O2–H4; formed Br3–H4
reaction energy: +9 kcal/mol
barrier: 27 kcal/mol

reactant: CC(C)[C:2](O)([CH:1](C)C)[Br:3]
product: CC(C)[C:2](O)=[C:1](C)C.[BrH:3]
bonds: broken C1–H4, C2–Br3; formed Br3–H4
reaction energy: +21 kcal/mol
barrier: 31 kcal/mol

reactant: CC(C)[C:1](Br)([OH:2])[CH:3](C)C
product: CC(C)[C:1](Br)=[C:3](C)C.[OH2:2]
bonds: broken C1–O2, C3–H4; formed O2–H4
reaction energy: +16 kcal/mol
barrier: 82 kcal/mol

reactant: CC(C)[C:1](Br)([OH:2])[CH:3](C)C
product: CC(C)[C:1](Br)=[O:2].C[CH2:3]C
bonds: broken C1–C3, O2–H4; formed C3–H4
reaction energy: +8 kcal/mol
barrier: 87 kcal/mol